Lowest calculated barriers found (electronic energies, gas phase; products apart; machine-learned potential, ±0.7 kcal/mol)

CC(Cl)C(=O)/C(CO)=N/N
→ C=C(N=N)C(=O)C(C)Cl.O: activation energy 42 kcal/mol   ΔE = +25 kcal/mol  (loss of water)
→ C=CC(=O)/C(CO)=N/N.Cl: activation energy 58 kcal/mol   ΔE = +18 kcal/mol  (loss of hydrogen chloride)